Computed activation energies (gas phase, no zero-point energy)

**C=CCN=C=N**

| product | barrier (kJ/mol) | kind |
|---|---|---|
| C=CCNC#N | 139 ± 2 | [3,3] sigmatropic shift |
| C=C=C.N#CN | 253 ± 2 |  |
| N#CNC1CC1 | 285 ± 2 |  |

**Cc1ccc(CN=C=N)cc1**

| product | barrier (kJ/mol) | kind |
|---|---|---|
| C=C1C=CC(C)=CC1NC#N | 181 ± 3 | [3,3] sigmatropic shift |
| C=NC#N.Cc1ccccc1 | 284 ± 4 |  |
| Cc1ccc(CNC#N)cc1 | 326 ± 4 |  |

**C=C(C)CN=C=N**

| product | barrier (kJ/mol) | kind |
|---|---|---|
| C=C(C)CNC#N | 141 ± 2 | [3,3] sigmatropic shift |
| C=C1CNC(=N)C1 | 338 ± 2 |  |

**COC(=O)CN=C=N**

| product | barrier (kJ/mol) | kind |
|---|---|---|
| COC(=O)CNC#N | 189 ± 2 |  |
| COC1C=NC(=N)O1 | 262 ± 2 |  |
| CO/C([O-])=C/N=C=[NH2+] | 298 ± 2 | [1,4] hydrogen shift |
| CO/C(O)=C\N=C=N | 305 ± 2 | [1,3] hydrogen shift |
| C=O.N=C=NC[C]O | 448 ± 2 | loss of formaldehyde |

**N=C=NCBr**

| product | barrier (kJ/mol) | kind |
|---|---|---|
| C=NC(=N)Br | 157 ± 1 | [1,3] shift of a group |
| Br.C=NC#N | 174 ± 1 | loss of hydrogen bromide |
| N=C/N=C/Br | 324 ± 1 | [1,3] hydrogen shift |
| N#CNCBr | 329 ± 2 |  |
| N#C/N=C/Br.[H][H] | 340 ± 2 | loss of hydrogen |

**COCCN=C=N**

| product | barrier (kJ/mol) | kind |
|---|---|---|
| COCCNC#N | 213 ± 2 |  |
| C=COC.N#CN | 223 ± 2 |  |
| CNC1=NCCO1 | 305 ± 2 |  |
| COCCC1=NN1 | 319 ± 9 |  |
| C=COC.N=C=N | 328 ± 2 |  |
| [CH2-][O+]1CCNC1=N | 364 ± 2 |  |

**N=C=NCc1ccco1**

| product | barrier (kJ/mol) | kind |
|---|---|---|
| C=C1OC=CC1NC#N | 164 ± 3 | [3,3] sigmatropic shift |
| C=NC#N.c1ccoc1 | 258 ± 3 |  |
| N=C1[C@@H]2C=C[C@@]3(CN13)O2 | 261 ± 3 |  |
| N=C=N[C@@H]1[C@H]2C=CO[C@H]21 | 324 ± 3 |  |
| N#CNCc1ccco1 | 326 ± 3 |  |
| N=C=N/C=C1\C=CCO1 | 355 ± 3 | [1,5] hydrogen shift |
| N=C=N/C=C1/C=CCO1 | 362 ± 3 | [1,5] hydrogen shift |

**N=C=NCCN**

| product | barrier (kJ/mol) | kind |
|---|---|---|
| C=CN.N#CN | 216 ± 2 |  |
| N=C1NCCN1 | 262 ± 2 |  |
| C=N.C=NC=N | 273 ± 2 |  |
| C=CN.N=C=N | 316 ± 2 |  |
| N#CNCCN | 332 ± 2 |  |
| C=N.CN=C=N | 336 ± 9 |  |